Lowest calculated barriers found (gas phase, no zero-point energy; products apart; closed-shell steps only; machine-learned potential, ±0.6 kcal/mol)

From CPC(C)(C)C(N)CS

| product | reaction energy (kcal/mol) | barrier (kcal/mol) |
|---|---|---|
| CPC(C)(C)/C=C/S.N | 13.7 | 66.2 |
| CC(C)=C(N)CS.CP | 19.1 | 67.2 |
| CPC(C)(C)C1(N)CS1.[H][H] | 28.1 | 69.2 |
| C=C(N)C(C)(C)PC.S | 15.8 | 74.2 |
| C=S.CPC(C)(C)CN | 27.8 | 77.2 |
| CPC(C)C.N=CCS | 18.3 | 95.3 |